Calculated reaction energies (gas phase, electronic energies; reactants and products apart; ±0.6 kcal/mol)

reactant: C/N=C(/NC)SC
product: CN=C=NC.CS
reaction energy: 23 kcal/mol

reactant: C/N=C(/NC)SC
product: C/N=C(\[S-])[NH+](C)C
reaction energy: 10 kcal/mol

reactant: C/N=C(/NC)SC
product: C.C=NC(=S)NC
reaction energy: 5 kcal/mol

reactant: C/N=C(/NC)SC
product: CSC(=N)N(C)C
reaction energy: -2 kcal/mol

reactant: C/N=C(/NC)SC
product: CNC(=S)N(C)C
reaction energy: -9 kcal/mol

reactant: C=P.CC(=O)OC(=O)CO
product: CPO/C(=C\O)OC(C)=O
reaction energy: -16 kcal/mol

reactant: C=P.CC(=O)OC(=O)CO
product: CPOCC(=O)OC(C)=O
reaction energy: -34 kcal/mol

reactant: C=P.CC(=O)OC(=O)CO
product: CC(=O)CPOC(=O)CO
reaction energy: -36 kcal/mol

reactant: C=P.CC(=O)OC(=O)CO
product: CC(=O)PCOC(=O)CO
reaction energy: -17 kcal/mol

reactant: C=P.CC(=O)OC(=O)CO
product: CC(=O)OC1(CO)CPO1
reaction energy: -22 kcal/mol

reactant: C=P.CC(=O)OC(=O)CO
product: CC(=O)OC(=O)COCP
reaction energy: -11 kcal/mol

reactant: C=P.CC(=O)OC(=O)CO
product: C=POC(C)OC(=O)CO
reaction energy: -23 kcal/mol

reactant: C=P.CC(=O)OC(=O)CO
product: C=POC(C)=O.O=CCO
reaction energy: -9 kcal/mol

reactant: C=P.CC(=O)OC(=O)CO
product: C=PC(C)=O.O=C(O)CO
reaction energy: -3 kcal/mol

reactant: CO.COC(=O)CF
product: COC(O)(CF)OC
reaction energy: -2 kcal/mol

reactant: CO.COC(=O)CF
product: CO.O=C(CO)CF
reaction energy: 8 kcal/mol

reactant: CO.COC(=O)CF
product: COC(O)(CO)CF
reaction energy: -4 kcal/mol

reactant: C=NC(=O)/C(C)=C\S
product: C=N/C(O)=C(\C)C=S
reaction energy: 2 kcal/mol

reactant: C/C(=C/N)C(C)(N)S
product: C/C(=C/N)C(C)([NH3+])[S-]
reaction energy: 14 kcal/mol

reactant: C/C(=C/N)C(C)(N)S
product: C[C@@H](C=N)[C@](C)(N)S
reaction energy: 0 kcal/mol

reactant: C#N.CC(=O)OC(=O)CB(O)O
product: C=C(O/C=N\B(O)O)OC(C)=O
reaction energy: 0 kcal/mol

reactant: C#N.CC(=O)OC(=O)CB(O)O
product: CC(=O)O/C=N\C(=O)CB(O)O
reaction energy: -8 kcal/mol

reactant: FC[SiH3].O=CO
product: OCO[SiH2]CF
reaction energy: -28 kcal/mol

reactant: FC[SiH3].O=CO
product: O=CO[SiH2]CF.[H][H]
reaction energy: -16 kcal/mol

reactant: BO.NCCF
product: C=CN.OBF.[H][H]
reaction energy: -23 kcal/mol

reactant: BO.NCCF
product: NC(BO)CF.[H][H]
reaction energy: 4 kcal/mol

reactant: BO.NCCF
product: CCN.OBF
reaction energy: -55 kcal/mol

reactant: BO.NCCF
product: NC([BH2-][OH2+])CF
reaction energy: 10 kcal/mol

reactant: C=CC=C.CC#CCC(=O)OC(C)=O
product: C=CC(C)C(C)=C=CC(=O)OC(C)=O
reaction energy: -24 kcal/mol

reactant: CBC.CC(C)(C)CF
product: CB(C)CC(C)(C)CF.[H][H]
reaction energy: 4 kcal/mol

reactant: CBC.CC(C)(C)CF
product: CB(C)C(F)C(C)(C)C.[H][H]
reaction energy: 5 kcal/mol

reactant: CBC.CC(C)(C)CF
product: C.CBC(F)C(C)(C)C
reaction energy: 1 kcal/mol

reactant: CBC.CC(C)(C)CF
product: CB(C)F.CC(C)(C)C
reaction energy: -56 kcal/mol

reactant: CBC.CC(C)(C)CF
product: CBF.CCC(C)(C)C
reaction energy: -43 kcal/mol

reactant: C#CN1CNC=C1OCCC
product: C=[C-][N+]1=C(OCCC)C=NC1
reaction energy: 10 kcal/mol

reactant: C#CN1CNC=C1OCCC
product: C#C/N=C(/CN=C)OCCC
reaction energy: -3 kcal/mol

reactant: CC(=O)OC(=O)CC1CCC1.F
product: CC(=O)O.O=C(F)CC1CCC1
reaction energy: -6 kcal/mol

reactant: CC(=O)OC(=O)CC1CCC1.F
product: CC(O)(F)OC(=O)CC1CCC1
reaction energy: -11 kcal/mol

reactant: CC(=O)OC(=O)CC1CCC1.F
product: CF.O=COC(=O)CC1CCC1
reaction energy: 21 kcal/mol